Calculated relative energies of isomers, kcal/mol (electronic energies, gas phase; best shapes found; ±0.5 kcal/mol)

isomer,energy
COC(=O)C1CP1,0.0
COC1=CCPO1,4.3
COC(=O)/C=C\P,4.4
COC1=[O+][P-]CC1,30.7